[4+2] cycloaddition, calculated (electronic energies, gas phase; relative to separate molecules)

(barrier; kJ/mol)
- CCOC1=CN1.N/C=C/C=C\P → CCO[C@@]12N[C@@H]1[C@H](N)C=C[C@H]2P: 36 ± 4
- C=C(F)c1nc(=S)oo1.FC(CS)N=S → C=C(F)[C@@]12N=C(OO1)SSN2[C@H](F)CS: 39 ± 10
- CC(F)OC#N.N=C/C(O)=C/S → C[C@@H](F)OC1=N[C@H](S)C(O)=CN1: 94 ± 4
- C1=C[C@H]2C[C@@H]1N2.c1ccsosc1 → C1=C[C@H]2SOS[C@@H]1[C@H]1[C@@H]2[C@@H]2C[C@H]1N2: 123 ± 4
- C=C(N)C(=O)F.CC(=O)SCCl → CC1(SCCl)OCC(N)=C(F)O1: 172 ± 4
- FC1C=CC1=S.O=COC1CC1 → F[C@@H]1C2=C[C@H]1O[C@H](OC1CC1)S2: 200 ± 4